[R]C(C)Br with methoxide (loss of bromide): calculated barriers for 5 substituents R (electronic energies, gas phase; relative to the pair in contact; products in contact; lowest routes found; ±0.6 kcal/mol)

R = 4-pyridyl: CC(Br)c1ccncc1.C[O-] → C=Cc1ccncc1.CO.[Br-]

| R | barrier (kcal/mol) | reaction energy (kcal/mol) |
|---|---|---|
| bromo | 14 | -43 |
| vinyl | 5 | -36 |
| isopropyl | 6 | -35 |
| cyclopropyl | 6 | -32 |
| 4-pyridyl | 7 | -35 |